Calculated reactions, lowest barriers found (electronic energies, gas phase; reactants and products apart; machine-learned potential, ±0.7 kcal/mol)

Reactions of F[C]C1=CC1.O=C(O)C1OS1

| product | reaction energy (kcal/mol) | barrier (kcal/mol) | kind |
|---|---|---|---|
| O=C(OC1=C(F)CC1)C1OS1 | -93.2 | 3.1 |  |

Reactions of N[C@@H]1O[C@@](F)(Cl)C1=O

| product | reaction energy (kcal/mol) | barrier (kcal/mol) | kind |
|---|---|---|---|
| F.N=CC(=O)C(=O)Cl | -1.6 | 18.8 | loss of hydrogen fluoride |

Reactions of O=C1O[C@@H](O)O[C@@H](S)[C@H]1O

| product | reaction energy (kcal/mol) | barrier (kcal/mol) | kind |
|---|---|---|---|
| O=CO[C@@H](S)[C@@H](O)C(=O)O | -11.4 | 31.1 |  |
| O=C(OC(O)O)C(O)C=S | +3.0 | 43.0 |  |
| O=COC(=O)[C@H](O)[C@@H](O)S | +2.5 | 46.9 |  |
| O/C=C(\O)OC(O)OC=S | +30.7 | 47.5 |  |
| O=CC(S)OC(O)O.[C-]#[O+] | +18.4 | 53.7 | loss of carbon monoxide |

Reactions of N#C[C@@]1(Br)CCC[Si@H]1O

| product | reaction energy (kcal/mol) | barrier (kcal/mol) | kind |
|---|---|---|---|
| O[SiH]1CCCC(Br)=C=N1 | +17.8 | 42.5 | [1,3] shift of a group |
| N#C/C=C/CC[SiH](O)Br | -16.8 | 56.2 |  |
| C=CC[SiH](O)C(Br)=C=N | +37.1 | 81.5 |  |